Calculated reactions, lowest barriers found (electronic energies, gas phase; reactants and products apart; closed-shell steps only; from a machine-learned potential)

{"reactant": "C=CC1PC=C(N=C)N1N=C", "reactions_kcal_mol": [{"product": "C#N.C=CC1N=C(N=C)CP1", "reaction_energy": -22, "barrier": 34, "error": 1, "type": "loss of hydrogen cyanide"}, {"product": "C=CC1P=C[C-](N=C)[NH+]1N=C", "reaction_energy": 30, "barrier": 45, "error": 1, "type": "hydrogen shift"}, {"product": "C=NN1C2=NCC[C@H]3[C@@H]2P[C@H]31", "reaction_energy": 20, "barrier": 54, "error": 1}, {"product": "C=NC1=CPC2=CCCNN12", "reaction_energy": -20, "barrier": 54, "error": 1}]}


{"reactant": "CO[C@]1(C)CCP[C@@H](Cl)C1", "reactions_kcal_mol": [{"product": "COC1(C)CC=PCC1.Cl", "reaction_energy": 17, "barrier": 55, "error": 1, "type": "loss of hydrogen chloride"}, {"product": "C=C1CCPC(Cl)C1.CO", "reaction_energy": 18, "barrier": 66, "error": 1, "type": "loss of methanol"}, {"product": "CO[C@]1(C)CCP[C@H]1CCl", "reaction_energy": 3, "barrier": 78, "error": 1}, {"product": "C=CPCCC(=C)OC.Cl", "reaction_energy": 36, "barrier": 79, "error": 1, "type": "loss of hydrogen chloride"}]}


{"reactant": "CCC1C=CN=C1N", "reactions_kcal_mol": [{"product": "CCC1=CC=NC1N", "reaction_energy": 7, "barrier": 33, "error": 1, "type": "[1,5] hydrogen shift"}, {"product": "CCC1=C(N)N=CC1", "reaction_energy": 4, "barrier": 35, "error": 1, "type": "[1,5] hydrogen shift"}, {"product": "CCC1(N)C=CC=N1", "reaction_energy": 8, "barrier": 44, "error": 1, "type": "[1,5] shift of a group"}, {"product": "CCC1C=CNC1=N", "reaction_energy": 1, "barrier": 53, "error": 1, "type": "[1,3] hydrogen shift"}, {"product": "CCC1C=NC(N)=C1", "reaction_energy": 5, "barrier": 54, "error": 1, "type": "[1,5] shift of a group"}, {"product": "CCC/C=C\\N=C=N", "reaction_energy": 19, "barrier": 94, "error": 1}]}


{"reactant": "C#C[C@H]1CC[C@]1(C)OC", "reactions_kcal_mol": [{"product": "C#C/C=C(/C)OC.C=C", "reaction_energy": 21, "barrier": 64, "error": 2, "type": "retro-[2+2] cycloaddition"}]}


{"reactant": "CC1(N(N)S)NCNO1", "reactions_kcal_mol": [{"product": "CC1(N([NH3+])[S-])NCNO1", "reaction_energy": 17, "barrier": 28, "error": 1, "type": "[1,3] hydrogen shift"}, {"product": "C=C(NCNO)N(N)S", "reaction_energy": 15, "barrier": 50, "error": 1}, {"product": "CC1=NCNO1.NNS", "reaction_energy": 8, "barrier": 54, "error": 1}, {"product": "C=NOC(C)(N)N(N)S", "reaction_energy": 1, "barrier": 66, "error": 1}, {"product": "CC(O)(NC=N)N(N)S", "reaction_energy": -42, "barrier": 70, "error": 1}]}


{"reactant": "NC1=N[C@]2(Cl)N=CO[C@H]2CC1", "reactions_kcal_mol": [{"product": "Cl.NC1=CCC2OC=NC2=N1", "reaction_energy": 11, "barrier": 17, "error": 1, "type": "loss of hydrogen chloride"}, {"product": "N=C1CC[C@@H]2OC=N[C@@]2(Cl)N1", "reaction_energy": 0, "barrier": 45, "error": 1, "type": "[1,3] hydrogen shift"}, {"product": "[NH3+]C1=CC[C@@H]2OC=N[C@@]2(Cl)[N-]1", "reaction_energy": 45, "barrier": 74, "error": 1, "type": "[1,3] hydrogen shift"}, {"product": "CC[C@@H]1OC=N[C@@]1(Cl)N=C=N", "reaction_energy": 13, "barrier": 99, "error": 1}]}


{"reactant": "O=C1OC=C2CC12F", "reactions_kcal_mol": [{"product": "C=C(C=O)C(F)=C=O", "reaction_energy": -26, "barrier": 19, "error": 2}, {"product": "O=c1occcc1F", "reaction_energy": -62, "barrier": 46, "error": 2}, {"product": "O=C1OC=C=CC1F", "reaction_energy": -4, "barrier": 55, "error": 1}]}


{"reactant": "CC/C(C)=C\\[C@H](C)[C@H](C)NC", "reactions_kcal_mol": [{"product": "C=CC(C)/C=C(/C)CC.CN", "reaction_energy": 20, "barrier": 72, "error": 1, "type": "loss of methylamine"}, {"product": "CC[C@@H](C)[C@@H]1C[C@H](NC)[C@H]1C", "reaction_energy": 2, "barrier": 100, "error": 1}]}


{"reactant": "CC1OCOC1=O", "reactions_kcal_mol": [{"product": "C=O.CC1OC1=O", "reaction_energy": 48, "barrier": 59, "error": 1, "type": "loss of formaldehyde"}, {"product": "CC(C=O)OC=O", "reaction_energy": 6, "barrier": 73, "error": 1}, {"product": "CC1=C(O)OCO1", "reaction_energy": 28, "barrier": 88, "error": 1, "type": "[1,3] hydrogen shift"}]}


{"reactant": "C[C@H]1C=NS[C@@H](F)C1", "reactions_kcal_mol": [{"product": "C/C=C/N=S.C=CF", "reaction_energy": 55, "barrier": 65, "error": 2, "type": "retro-[4+2] cycloaddition"}, {"product": "C[C@H]1[C]NS[C@@H](F)C1", "reaction_energy": 37, "barrier": 77, "error": 1, "type": "[1,2] hydrogen shift"}, {"product": "[C-]#[N+]SC(F)CCC", "reaction_energy": 25, "barrier": 88, "error": 1}]}


{"reactant": "O=C(Cl)C#CF", "reactions_kcal_mol": [{"product": "O=C=C=C(F)Cl", "reaction_energy": -15, "barrier": 36, "error": 1, "type": "[1,3] shift of a group"}, {"product": "O=C1C(F)=C1Cl", "reaction_energy": 3, "barrier": 37, "error": 1}, {"product": "O=C(F)C#CCl", "reaction_energy": -18, "barrier": 64, "error": 1, "type": "[1,3] shift of a group"}, {"product": "FC1=C2OC12Cl", "reaction_energy": 58, "barrier": 128, "error": 2}]}


{"reactant": "CCCC(=N)S.Nc1cc(=O)so1", "reactions_kcal_mol": [{"product": "CCCC(=S)NC1(N)CC(=O)SO1", "reaction_energy": -17, "barrier": 20, "error": 1, "type": "addition"}]}